Calculated barriers (electronic energies, gas phase; closed-shell steps only; ±9 kJ/mol)

**CCC(C)(N)C(C)(C)N=N**

| product | barrier (kJ/mol) | kind |
|---|---|---|
| C.CCC(=N)C(C)(C)N=N | 357 | loss of methane |